[1,4] hydrogen shift, calculated (gas phase, electronic energies; closed-shell steps only)

(barrier; kcal/mol)
CC1=NSN(O)C1>>CC1CN([O-])[S+]=N1  54.8 ± 0.5
C=C1CCCN1CSC>>CSC[N+]1=C(C)CC[CH-]1  80.2 ± 0.6
CN(C)/C(N=O)=N/CCl>>CN(C)C(=[N+]=CCl)N[O-]  28.5 ± 2.1
CN(CF)/C(N=N)=C(/[SiH3])CO>>CN(CF)C(=[N+]=[N-])C([SiH3])CO  38.3 ± 2.1
CC(NCN)C(=O)C=O>>CC(=[NH+]/CN)/C([O-])=C\O  56.9 ± 2.1
COC(=C=S)CCl>>C=[O+]/C(=C/[S-])CCl  38.4 ± 0.5